Computed barriers for different R in [R]C=O with methylenetrimethylphosphorane ([2+2] cycloaddition) (gas phase, electronic energies; relative to separate molecules; lowest routes found; ±0.6 kcal/mol)

R = cyanomethyl: C=P(C)(C)C.N#CCC=O → CP1(C)(C)CC(CC#N)O1

R,barrier / kcal/mol,reaction energy / kcal/mol
silyl,-10,-36
cyanomethyl,-8,-36
chloromethyl,-7,-35
ethynyl,-7,-33
H,-6,-34
methoxy,4,-18